Computed activation energies (gas phase, no zero-point energy; closed-shell steps only; ±0.6 kcal/mol)

Reactions of CCCC(=C=O)CCBr

| product | barrier (kcal/mol) |
|---|---|
| Br.C=CC(=C=O)CCC | 57 |
| C[C@H]1C[C@@]1(C=O)CCBr | 58 |
| CC/C=C(/C=O)CCBr | 68 |
| C=CBr.CCCC#CO | 74 |